Computed reactions and their energies (gas phase, no zero-point energy; reactants and products apart; closed-shell steps only; ±0.7 kcal/mol)

**C=C(O)[C@@](C)(NC)[C@@H](C)[SiH3]**
  CN[C@](C)(C(C)=O)[C@@H](C)[SiH3]   energy change -10.8 kcal/mol
  CN[C@]1(C)[C@@H](O)C[SiH2][C@@H]1C   energy change -19.3 kcal/mol
  C=C(O)C(=C)C(C)[SiH3].CN   energy change 17.5 kcal/mol
  C=C[C@@](C)(NC)[C@@H](C)[SiH2]O   energy change -35.3 kcal/mol
  C=C=O.CN[C@@H](C)[C@@H](C)[SiH3]   energy change 17.8 kcal/mol

---

**CC(C)C/C(=C/O)CS**
  C=C(C=O)CC(C)C.S   energy change 10.2 kcal/mol
  CC(C)CC(C=O)CS   energy change -5.6 kcal/mol
  C=C(CO)CS.C=CC   energy change 30.3 kcal/mol

---

**CC(N)[SiH3].N=NC1CCO1**
  CC[C@@H](N=N)O[SiH2][C@H](C)N   energy change -65.8 kcal/mol

---

**C#CC(S)BN.CC/N=C(/N)F**
  C=C([C@@H](S)BN)[C@](N)(F)/N=C\C   energy change -28.2 kcal/mol
  C=C([C@@H](S)BN)[C@@](N)(F)/N=C\C   energy change -24.8 kcal/mol

---

**C=C(C)C(F)Br.C=C1NC1CF**
  C[C@@H](CCC1=N[C@@H]1CF)[C@H](F)Br   energy change -29.1 kcal/mol
  CC(C)(CC1=N[C@@H]1CF)[C@H](F)Br   energy change -32.3 kcal/mol

---

**C=CN(CC)/C(Cl)=C(/C)O**
  C=CN/C(Cl)=C(/C)OCC   energy change 9.1 kcal/mol
  CCN1CCC1(Cl)C(C)=O   energy change -7.1 kcal/mol
  C.C=CN(CC)C(Cl)=C=O   energy change 26.8 kcal/mol